Retro-[2+1] cycloaddition, calculated barrier and reaction energy (electronic energies, gas phase; products apart)

(barrier, reaction energy; kcal/mol)
CC(C)O[C@]1(F)C(=O)[C@H]1O>>CC(C)O/C(F)=C\O.[C-]#[O+]  25.2 ± 2.1  -30.8 ± 0.7
NC1N=N1>>N#N.[CH]N  17.4 ± 0.3  -17.7 ± 0.3
O=C1OC1(S)C1(F)CC1>>O=C(S)C1(F)CC1.[C-]#[O+]  23.3 ± 0.6  -22.9 ± 0.6
O=C1C2ONCCN12>>C1=NCCNO1.[C-]#[O+]  25.5 ± 0.6  -25.0 ± 0.6